Easiest reactions found, calculated (gas phase, electronic energies; products apart; machine-learned potential)

Start: C[C@H]1N=N[C@@H]1[SiH3]

| product | barrier (kJ/mol) | reaction energy (kJ/mol) | kind |
|---|---|---|---|
| C/C=C/[SiH3].N#N | 134 ± 9 | -245 ± 2 | retro-[2+2] cycloaddition |
| C/C=N\N=C/[SiH3] | 153 ± 2 | -45 ± 2 | ring opening |
| CC1[CH-][N+]([SiH3])=N1 | 155 ± 2 | +66 ± 2 | [1,2] shift of a group |
| C[C@H]1NN2[SiH2][C@H]12 | 250 ± 2 | +63 ± 2 |  |
| CC1N=[NH+][C-]1[SiH3] | 275 ± 2 | +79 ± 2 | [1,2] hydrogen shift |

---

Start: C/C=C(C)/C=C1\CO1

| product | barrier (kJ/mol) | reaction energy (kJ/mol) | kind |
|---|---|---|---|
| CC1=CC(=O)CC1C | 110 ± 1 | -234 ± 1 | [1,5] shift of a group |

---

Start: C=C=C(C#CC=C)NSC

| product | barrier (kJ/mol) | reaction energy (kJ/mol) | kind |
|---|---|---|---|
| C=CC#CC(=C)[C]NSC | 223 ± 9 | +76 ± 3 | [1,2] shift of a group |

---

Start: C=C(Cl)P1C[C@H](C)C[C@@H]1N

| product | barrier (kJ/mol) | reaction energy (kJ/mol) | kind |
|---|---|---|---|
| C/C(Cl)=P/CC(C)CC=N | 212 ± 3 | +59 ± 3 |  |
| C=C(Cl)PCC(C)CC=N | 244 ± 3 | +73 ± 3 |  |
| C=C(Cl)P1C=CC(C)C1.N | 296 ± 3 | +51 ± 3 | loss of ammonia |

---

Start: C[C@](N)(S)[C@H]([SiH3])CN=O

| product | barrier (kJ/mol) | reaction energy (kJ/mol) | kind |
|---|---|---|---|
| C[C@]([NH3+])([S-])[C@H]([SiH3])CN=O | 119 ± 3 | +59 ± 3 | [1,3] hydrogen shift |
| CC(=N)C([SiH3])CN=O.S | 158 ± 3 | +51 ± 3 | loss of hydrogen sulfide |
| C[C@](N)(S)[C@H]([SiH3])/C=N/O | 247 ± 3 | -76 ± 3 | [1,3] hydrogen shift |
| C[C@]1(N)SN(O)C[C@H]1[SiH3] | 286 ± 9 | -68 ± 3 |  |

---

Start: C=C(S)[C@H]1[C@H](C)N1C

| product | barrier (kJ/mol) | reaction energy (kJ/mol) | kind |
|---|---|---|---|
| C=NC(C)/C=C(/C)S | 186 ± 2 | -67 ± 2 |  |
| C=C1SC1N(C)CC | 240 ± 2 | -20 ± 2 |  |
| C/N=C(C)/C=C(\C)S | 252 ± 9 | -80 ± 2 |  |